Calculated reaction energies (gas phase, electronic energies)

C=C(CS)C(=O)/C=C\C

| product | reaction energy (kcal/mol) | kind |
|---|---|---|
| C=C/C=C(\O)C(=C)CS | +7.7 ± 0.6 | [1,5] hydrogen shift |
| C=C1CSC(C)CC1=O | -17.5 ± 0.6 |  |
| C/C=C\C(=O)C1(C)CS1 | -4.7 ± 0.6 |  |
| C=C1CSC(CC)C1=O | -17.2 ± 0.6 |  |
| C=C(C=[SH+])/C([O-])=C\CC | +47.3 ± 2.1 | [1,5] hydrogen shift |